Computed activation energies (gas phase, electronic energies; from a machine-learned potential, ±2 kJ/mol)

CCC(=O)C#CN=O
1. O=C1CCC1C#[N+][O-]; activation energy 145 kJ/mol
2. C[C@H]1C(=O)[C@H]1C#[N+][O-]; activation energy 176 kJ/mol
3. C=C.O=C=C=CN=O; activation energy 204 kJ/mol  (loss of ethylene)
4. C/C=C(/O)C#CN=O; activation energy 287 kJ/mol  ([1,3] hydrogen shift)